Calculated start, saddle point and product (gas phase, no zero-point energy; ±0.7 kcal/mol)

C=N[C@H](C)[C@@H](OC)SNO → C=NC(C)C(OC)[NH+](O)[S-] ([1,2] shift of a group)

Start (Å)
C -1.6 0.8 2.6
N -0.5 0.7 1.9
C -0.3 -0.5 1.1
C 0.9 -1.3 1.6
C -0.3 -0.1 -0.3
O -1.5 0.2 -0.7
C -1.7 0.5 -2.1
S 1.0 1.2 -0.6
N 1.6 0.6 -2.1
O 2.8 -0.2 -1.9
H -2.3 0.0 2.6
H -1.7 1.7 3.2
H -1.2 -1.2 1.2
H 1.1 -2.2 1.0
H 1.8 -0.7 1.6
H 0.7 -1.6 2.6
H 0.1 -1.0 -1.0
H -1.3 -0.4 -2.7
H -2.7 0.7 -2.3
H -1.1 1.3 -2.4
H 2.0 1.5 -2.5
H 3.3 0.2 -1.2

Saddle point (Å), 62.1 kcal/mol above the start
C -2.0 0.3 2.4
N -0.8 0.5 1.9
C -0.3 -0.6 1.1
C 1.1 -1.0 1.5
C -0.4 -0.3 -0.4
O -1.3 0.6 -0.7
C -1.4 0.8 -2.2
S 1.7 1.8 -0.4
N 1.4 0.6 -1.6
O 2.3 -0.6 -1.4
H -2.6 -0.6 2.3
H -2.4 1.1 3.0
H -1.0 -1.5 1.1
H 1.5 -1.8 0.9
H 1.7 -0.2 1.5
H 1.0 -1.5 2.5
H 0.0 -1.0 -1.1
H -1.1 -0.1 -2.7
H -2.5 1.0 -2.3
H -0.8 1.6 -2.4
H 1.8 1.0 -2.5
H 3.0 -0.2 -0.9

Product (Å), +18.1 kcal/mol from the start
C -1.8 0.4 2.2
N -0.6 0.5 1.8
C -0.1 -0.6 0.9
C 1.1 -1.2 1.5
C -0.0 -0.2 -0.5
O -1.2 0.5 -0.9
C -1.5 0.6 -2.3
S 1.7 2.1 0.0
N 1.2 0.7 -0.9
O 2.2 -0.3 -1.1
H -2.5 -0.4 1.8
H -2.2 1.2 2.8
H -0.9 -1.4 0.9
H 1.5 -2.0 0.9
H 1.9 -0.4 1.6
H 0.9 -1.6 2.5
H 0.1 -1.1 -1.1
H -1.3 -0.3 -2.8
H -2.5 0.9 -2.4
H -0.9 1.4 -2.7
H 1.0 1.0 -1.9
H 2.9 0.2 -0.7

Bond lengths, start to saddle to product (Å; atoms in order): C5-S8 1.83, 3.00, 2.88; C5-N9 2.67, 2.39, 1.52